Calculated reactions (gas phase, no zero-point energy; machine-learned potential)

Reactions of C=NCC(N)(N)C(C)=O
→ C=NC.CC(=O)C(=N)N: Ea = 192 ± 3 kJ/mol
→ C=NCC(=N)C(C)=O.N: Ea = 219 ± 3 kJ/mol  (loss of ammonia)
→ CC(=O)C1(N)CNCN1: Ea = 234 ± 3 kJ/mol
→ C=NC[C@@]1(N)N[C@]1(C)O: Ea = 261 ± 3 kJ/mol

Reactions of CCNC#C/N=C(\Br)C[SiH2]C
→ C=C.C[SiH2]C/C(Br)=N/C=C=N: Ea = 200 ± 3 kJ/mol  (loss of ethylene)
→ CCBr.C[SiH2]CC#[N+][C-]=C=N: Ea = 305 ± 4 kJ/mol
→ C=C.C[SiH2]C/C(Br)=N/C#CN: Ea = 328 ± 3 kJ/mol  (loss of ethylene)
→ C.C=NC#C/N=C(\Br)C[SiH2]C: Ea = 384 ± 9 kJ/mol  (loss of methane)

Reactions of CC(=O)/C(C)=C(\N)CN
→ C/C(O)=C(\C)C(=N)CN: Ea = 33 ± 3 kJ/mol  ([1,5] hydrogen shift)
→ CC(=O)C(C)C(=N)CN: Ea = 261 ± 3 kJ/mol  ([1,3] hydrogen shift)

Reactions of C/C(C#CCl)=N/CSN
→ CC(=C=CCl)/N=C\SN: Ea = 158 ± 3 kJ/mol  ([1,5] hydrogen shift)
→ CC(=C\[C]Cl)/N=C/SN: Ea = 178 ± 3 kJ/mol  ([1,4] hydrogen shift)
→ C=C(C#CCl)NCSN: Ea = 274 ± 3 kJ/mol  ([1,3] hydrogen shift)